Calculated reactions and barriers (electronic energies, gas phase; reactants and products apart; from a machine-learned potential)

C[Si@H:1]1[Si@@H](N)[C@H:3]([Cl:4])[O:2]1 → C[Si@@H:1]([Si@@H](N)[CH:3]=[O:2])[Cl:4] (rearrangement): broken Si1-O2, C3-Cl4; formed Si1-Cl4; reaction energy -9.7 ± 0.5 kcal/mol, activation energy 30.0 ± 0.5 kcal/mol

C[Si@@H]1O[C@@H:1]([Cl:2])[Si@@H:3]1N → C[SiH]1O[CH:1]=[Si:3]1N.[ClH:2] (loss of hydrogen chloride): broken C1-Cl2, Si3-H4; formed Cl2-H4; reaction energy 40.7 ± 0.5 kcal/mol, activation energy 54.9 ± 0.5 kcal/mol

C[Si@@H:1]1[O:2][C@@H:3](Cl)[Si@@H:4]1[NH2:5] → C[Si@H:1]([OH:2])[C@@H:3](Cl)[SiH:4]=[NH:5] (rearrangement): broken Si1-Si4, O2-C3, N5-H6; formed Si1-C3, O2-H6; reaction energy -0.7 ± 0.5 kcal/mol, activation energy 56.3 ± 2.1 kcal/mol

N[Si@H]1[C@H](Cl)[O:3][Si@H:2]1[CH3:1] → N[Si@@H]([C@H](Cl)[OH:3])[SiH:2]=[CH2:1] (rearrangement): broken C1-H4, Si2-O3; formed O3-H4; reaction energy 47.7 ± 0.5 kcal/mol, activation energy 70.1 ± 0.5 kcal/mol

---

C[CH:1]1N[P:2]1CN.NCCC[NH:3]Br → C[CH2:1]N[P:2](CN)[N:3](Br)CCCN (two become one): broken C1-P2, N3-H4; formed C1-H4, P2-N3; reaction energy -32.8 ± 0.8 kcal/mol, activation energy 53.4 ± 0.8 kcal/mol

---

C(/N=C\[CH3:1])=[NH:2] → C(/N=C\[NH2:2])=[CH2:1] ([1,5] hydrogen shift): broken C1-H3; formed N2-H3; reaction energy -2.1 ± 0.4 kcal/mol, activation energy 29.5 ± 0.3 kcal/mol

N=[CH:2]/N=C\[CH3:1] → N=[C:2]=NC=[CH2:1].[H:3][H:4] (loss of hydrogen): broken C1-H3, C2-H4; formed H3-H4; reaction energy 29.8 ± 0.3 kcal/mol, activation energy 63.5 ± 0.4 kcal/mol

---

C[C@@H]1[C@@](C)(Br)C[O:3][C@H:1]1[SH:2] → C[C@H]([C@@](C)(Br)C[OH:3])[CH:1]=[S:2] (rearrangement): broken C1-O3, S2-H4; formed O3-H4; reaction energy 10.9 ± 0.6 kcal/mol, activation energy 37.9 ± 0.6 kcal/mol

C[C@]1(Br)CO[C@@H:2]([SH:3])[C@@H:1]1C → CC(Br)(CO[CH:2]=[S:3])[CH2:1]C (rearrangement): broken C1-C2, S3-H4; formed C1-H4; reaction energy 5.1 ± 0.6 kcal/mol, activation energy 77.3 ± 0.6 kcal/mol

---

CBNC([CH3:3])=[O:4].CON=[C:1]=[N:2]O → CBNC(=[CH2:3])[O:4]/[C:1](=N\OC)[NH:2]O (addition): broken C3-H5; formed C1-O4, N2-H5; reaction energy -3.0 ± 0.8 kcal/mol, activation energy 36.4 ± 0.8 kcal/mol

---

C1O[CH:3]=[CH:2][BH:1]1.N[CH:4](C1=[CH:6]NO1)[OH:5] → N[C:4]1=C2ON[CH:6]2[CH:3]2OC[BH-:1]([CH2:2]2)[OH+:5]1 (two become one): broken C4-H7; formed B1-O5, C2-H7, C3-C6; reaction energy -19.3 ± 0.8 kcal/mol, activation energy 31.6 ± 0.8 kcal/mol

C1O[CH:3]=[CH:2][BH:1]1.OC([NH2:4])[C:5]1=C[NH:6]O1 → OC1[NH2+:4][BH-:1]2CO[CH2:3][CH:2]2[C:5]12C=[N:6]O2 (two become one): broken N6-H7; formed B1-N4, C2-C5, C3-H7; reaction energy -48.0 ± 0.8 kcal/mol, activation energy 40.3 ± 0.9 kcal/mol